Partners for NC(=O)C1=CCC1: lowest calculated barriers found (gas phase, no zero-point energy; relative to separate molecules; machine-learned potential, ±0.03 eV)

| partner | products | barrier (eV) | reaction energy (eV) |
|---|---|---|---|
| silane | NC(O[SiH3])=C1CCC1 | 1.35 | -1.22 |
| methanethiol | CSC(N)(O)C1=CCC1 | 1.50 | 0.11 |
| methyl hydroperoxide | COOC(N)(O)C1=CCC1 | 1.39 | 0.01 |
| hydrogen chloride | NC(O)(Cl)C1=CCC1 | 0.57 | 0.26 |
| ozone | NC(=O)[C@]12CC[C@H]1OOO2 | 0.01 | -2.88 |
| 1,3-butadiene | NC(=O)[C@]12CC=CC[C@H]1CC2 | 0.80 | -1.99 |
| formonitrile oxide | NC(=O)[C@]12CC[C@H]1C=NO2 | 0.48 | -2.34 |
| phosphine | NC(=O)[C@H]1CC[C@@H]1P | 1.94 | -1.23 |
| 2-methoxybutadiene | COC1=CC[C@H]2CC[C@@]2(C(N)=O)C1 | 0.80 | -2.02 |
| hydroxylamine | NOC1CC/C1=C(\N)O | 1.13 | -0.12 |